Computed barriers for different R in [R]C(O)C=C (loss of ethylene) (electronic energies, gas phase; products apart; closed-shell steps only; lowest routes found)

R = difluoromethyl: C=CC(O)C(F)F → C=C.O=CC(F)F

R,barrier / eV,reaction energy / eV
dimethylamino,3.07 ± 0.02,-0.08 ± 0.02
hydroxy,3.45 ± 0.01,+0.07 ± 0.01
methoxycarbonyl,3.52 ± 0.09,+1.03 ± 0.01
phenoxy,3.69 ± 0.02,+0.27 ± 0.02
fluoro,3.71 ± 0.02,+0.39 ± 0.02
4-methylphenyl,3.74 ± 0.02,+0.49 ± 0.02
isopropenyl,3.75 ± 0.01,+0.48 ± 0.01
phenyl,3.75 ± 0.02,+0.51 ± 0.02
hydroxymethyl,3.75 ± 0.01,+0.71 ± 0.01
4-chlorophenyl,3.76 ± 0.03,+0.53 ± 0.03
cyclobutyl,3.79 ± 0.01,+0.69 ± 0.01
tert-butyl,3.80 ± 0.01,+0.64 ± 0.01
4-pyridyl,3.81 ± 0.03,+0.62 ± 0.03
isopropyl,3.83 ± 0.01,+0.67 ± 0.01
dimethylphosphino,3.84 ± 0.03,+0.70 ± 0.02
ethyl,3.85 ± 0.01,+0.66 ± 0.01
fluoromethyl,3.87 ± 0.02,+0.79 ± 0.02
carbamoyl,3.89 ± 0.02,+0.86 ± 0.02
aminomethyl,3.96 ± 0.02,+0.77 ± 0.02
chloromethyl,4.00 ± 0.02,+0.83 ± 0.02
cyanomethyl,4.01 ± 0.02,+0.83 ± 0.02
2-furyl,4.03 ± 0.02,+0.55 ± 0.02
difluoromethyl,4.04 ± 0.02,+1.00 ± 0.02